Calculated reactions, lowest barriers found (electronic energies, gas phase; products apart; closed-shell steps only; from a machine-learned potential)

reactant: CC#CC(N)CC(C)=O
product: C=C(O)CC(N)C#CC
barrier: 286 ± 3 kJ/mol
reaction energy: 51 ± 3 kJ/mol

reactant: CC#CC(N)CC(C)=O
product: CC#CC(N)/C=C(/C)O
barrier: 299 ± 3 kJ/mol
reaction energy: 25 ± 3 kJ/mol

reactant: CC#CC(N)CC(C)=O
product: C=C1CC(N)/C(=C\C)O1
barrier: 309 ± 9 kJ/mol
reaction energy: -43 ± 3 kJ/mol

reactant: CC#CC(N)CC(C)=O
product: C#CC.CC(=O)CC=N
barrier: 320 ± 3 kJ/mol
reaction energy: 91 ± 3 kJ/mol

reactant: CC#CC(N)CC(C)=O
product: CC#CC=N.CC(C)=O
barrier: 426 ± 3 kJ/mol
reaction energy: 75 ± 3 kJ/mol

---

reactant: C/N=C1\BCN=CC1
product: C[N+]#C[BH-]1CC=NC1
barrier: 73 ± 2 kJ/mol
reaction energy: -27 ± 2 kJ/mol

reactant: C/N=C1\BCN=CC1
product: C=C/N=C\[BH2-]C#[N+]C
barrier: 137 ± 2 kJ/mol
reaction energy: 58 ± 2 kJ/mol

reactant: C/N=C1\BCN=CC1
product: CNC1=CC=NCB1
barrier: 230 ± 2 kJ/mol
reaction energy: -64 ± 2 kJ/mol

reactant: C/N=C1\BCN=CC1
product: C/N=C\CC1=[N+]2C[BH-]12
barrier: 231 ± 3 kJ/mol
reaction energy: 95 ± 2 kJ/mol

reactant: C/N=C1\BCN=CC1
product: C=N[C@]12BCN[C@H]1C2
barrier: 273 ± 3 kJ/mol
reaction energy: 55 ± 2 kJ/mol

---

reactant: C/C=C(/C)C(C)=C(N)N
product: CC/C(C)=C(/C)C(=N)N
barrier: 122 ± 3 kJ/mol
reaction energy: -23 ± 3 kJ/mol

reactant: C/C=C(/C)C(C)=C(N)N
product: CC1=C(C)C(N)(N)C1C
barrier: 192 ± 3 kJ/mol
reaction energy: 36 ± 3 kJ/mol

reactant: C/C=C(/C)C(C)=C(N)N
product: C/C=C(C)\C(C)=C(\[NH-])[NH3+]
barrier: 222 ± 3 kJ/mol
reaction energy: 165 ± 3 kJ/mol

---

reactant: CCCC(=S)C#CO
product: CCCC(S)=C=C=O
barrier: 118 ± 2 kJ/mol
reaction energy: -72 ± 2 kJ/mol

reactant: CCCC(=S)C#CO
product: CCCC#CC(O)=S
barrier: 192 ± 2 kJ/mol
reaction energy: -81 ± 2 kJ/mol

reactant: CCCC(=S)C#CO
product: C=CC.OC=C=C=S
barrier: 208 ± 3 kJ/mol
reaction energy: 51 ± 2 kJ/mol

reactant: CCCC(=S)C#CO
product: C=C.C=C(S)C#CO
barrier: 221 ± 2 kJ/mol
reaction energy: 136 ± 2 kJ/mol

reactant: CCCC(=S)C#CO
product: CCCC(=S)C=C=O
barrier: 251 ± 2 kJ/mol
reaction energy: -148 ± 2 kJ/mol

---

reactant: C[SiH2]N(C)/N=C(\Cl)OCC#N
product: CN[SiH](C)/N=C(\Cl)OCC#N
barrier: 269 ± 3 kJ/mol
reaction energy: -229 ± 3 kJ/mol

reactant: C[SiH2]N(C)/N=C(\Cl)OCC#N
product: C=N[SiH2]C.N#CCOC(=N)Cl
barrier: 288 ± 3 kJ/mol
reaction energy: -13 ± 3 kJ/mol

reactant: C[SiH2]N(C)/N=C(\Cl)OCC#N
product: CN(C)[SiH2]/N=C(\Cl)OCC#N
barrier: 288 ± 3 kJ/mol
reaction energy: -155 ± 3 kJ/mol

---

reactant: CC(O)C1(C)CC=CC1
product: C[C@H]1O[C@H]2CC[C@]1(C)C2
barrier: 259 ± 2 kJ/mol
reaction energy: -28 ± 2 kJ/mol

reactant: CC(O)C1(C)CC=CC1
product: C[C@H]1O[C@@H]2CC[C@@]1(C)C2
barrier: 264 ± 2 kJ/mol
reaction energy: -30 ± 2 kJ/mol

reactant: CC(O)C1(C)CC=CC1
product: C=CC1(C)CC=CC1.O
barrier: 289 ± 2 kJ/mol
reaction energy: 63 ± 2 kJ/mol

reactant: CC(O)C1(C)CC=CC1
product: C.CC1(C=O)CC=CC1
barrier: 370 ± 2 kJ/mol
reaction energy: 47 ± 2 kJ/mol

reactant: CC(O)C1(C)CC=CC1
product: CC1CC=CC1.CC=O
barrier: 370 ± 2 kJ/mol
reaction energy: 64 ± 2 kJ/mol

reactant: CC(O)C1(C)CC=CC1
product: C=CCCC(=C)C(C)O
barrier: 375 ± 2 kJ/mol
reaction energy: 81 ± 2 kJ/mol

reactant: CC(O)C1(C)CC=CC1
product: C[C@]12CC[C@H](C[C@@H]1O)C2
barrier: 430 ± 2 kJ/mol
reaction energy: -48 ± 2 kJ/mol

---

reactant: CP1CO[C@H]2CCCC[C@@H]21
product: CP1CCCC/C=C/OC1
barrier: 492 ± 3 kJ/mol
reaction energy: 133 ± 3 kJ/mol

---

reactant: CC1=CSNC1C
product: C[C@H]1C=S=N[C@@H]1C
barrier: 238 ± 2 kJ/mol
reaction energy: 84 ± 2 kJ/mol

reactant: CC1=CSNC1C
product: CC(=N)C(C)C=S
barrier: 269 ± 9 kJ/mol
reaction energy: 7 ± 2 kJ/mol

reactant: CC1=CSNC1C
product: C/C(N)=C(\C)C=S
barrier: 282 ± 2 kJ/mol
reaction energy: -44 ± 2 kJ/mol

reactant: CC1=CSNC1C
product: C=C/C(C)=C\SN
barrier: 293 ± 2 kJ/mol
reaction energy: 47 ± 2 kJ/mol